Computed reactions and their energies (electronic energies, gas phase; products apart; closed-shell steps only; from a machine-learned potential)

reaction, reaction energy (kcal/mol)
CC#CC(F)C=O>>C=C=C1[C@H](O)[C@H]1F,29.1 ± 0.5
CC#CC(F)C=O>>Cc1cc(F)co1,-32.2 ± 0.5
CC#CC(F)C=O>>CC1=C=C(F)CO1,21.9 ± 0.5
CC#CC(F)C=O>>CC(F)=C=CC=O,-4.7 ± 0.5
CC#CC(F)C=O>>CC1=C=CC(F)O1,30.5 ± 0.5
CC#CC(F)C=O>>CC#C/C(F)=C\O,2.2 ± 0.5
CC#CC(F)C=O>>CC#CC=C=O.F,4.8 ± 0.5
CC1=C(N=O)C(=N)CC1>>C=C1CCC(=N)/C1=N/O,-8.9 ± 2.1
CC1=C(N=O)C(=N)CC1>>CC1=C(N=O)C(N)=CC1,1.4 ± 2.1
CC1=C(N=O)C(=N)CC1>>CC1=CCC(N)=C1N=O,-7.2 ± 2.1